Isomers by computed energy, kcal/mol (gas phase, electronic energies; best shapes found)

CC(=O)C(Cl)CO  0
C[C@]1(O)OC[C@H]1Cl  13 ± 1
C[C@]1(O)O[C@H]1CCl  18 ± 1

---

N#CCC(C(=O)O)C(F)F  0
N=C1CC(C(F)F)C(=O)O1  1 ± 1
N#CC[C@H](F)[C@@H](F)C(=O)O  12 ± 1
N#CCC(=C(O)O)C(F)F  20 ± 1

---

CS/C(=C\N)C(C)=O  0
CS/C(C=N)=C(/C)O  9 ± 1
CSC(C=N)C(C)=O  9 ± 1
C=C(O)/C(=C/N)SC  14 ± 1
CSC1=C(C)OC1N  27 ± 1

---

C/C=N\NC/C(C)=C\C=S  0
CCN1NCC1(C)C=C=S  20 ± 1
CC[N-]NC/C(C)=C/C#[S+]  45 ± 2

---

CC(=O)CC(C(=O)O)N(C)C  0
CN(C)C(CCC=O)C(=O)O  8 ± 1
CN(C)C(/C=C/CO)C(=O)O  21 ± 1
CN(C)[C@H](C[C@H]1CO1)C(=O)O  30 ± 1

---

O=CCC#C/C=C1/CCNO1  0
C=NOC(=C)CC#CCC=O  11 ± 1
C=NOC1(C)CC1=C=CC=O  23 ± 1

---

C[C@H]1C[C@@H](OC(F)(F)F)C(=O)O1  0
O=C1OCCCC1OC(F)(F)F  6 ± 1
C=CCC(OC(F)(F)F)C(=O)O  10 ± 1
CC1CC(OC(F)(F)F)=C(O)O1  24 ± 1
C=CCO/C(O)=C/OC(F)(F)F  48 ± 1

---

C=C(C(C)=O)C(C)=C=O  0
C=C(C=O)C(=C)C(C)=O  5 ± 1
C=C(C(C)=O)C1CC1=O  26 ± 1
CC(=O)/C(C)=C1/CC1=O  30 ± 1
C=C(C(C)=O)C1=C(O)C1  39 ± 1

---

C[C@H]1C(=O)N(C)NC[C@]1(C)Cl  0
C/N=C(\O)[C@H](C)[C@@](C)(Cl)C=N  4 ± 1
C=NN(C)C(=O)[C@H](C)[C@@H](C)Cl  10 ± 1
CC1=C(O)N(C)NCC1(C)Cl  19 ± 1
C[C@H]1[C@@]2(O)N(C)N2C[C@]1(C)Cl  30 ± 1
C=NNC[C@](C)(Cl)[C@@H](C)[C]O  82 ± 1

---

C=C(CBr)[SiH](C)C  0
C/C(=C/Br)[SiH](C)C  0
C[Si]1(C)CC1CBr  7 ± 1